Computed barriers and reaction energies (electronic energies, gas phase; reactants and products apart; closed-shell steps only; machine-learned potential)

C[C:1](=O)[CH:2]([NH2:3])[N:4](SC=N)[C:5](=O)F>>C[C:1](=O)[N:4](SC=N)[CH:2]=[NH:3].O=[CH:5]F
broken C1–C2, N3–H6, N4–C5; formed C1–N4, H6–C5
Ea = 101 ± 1 kcal/mol, reaction energy 18 ± 1 kcal/mol


CC#CN=[C:1]=[O:2].COC(=[CH2:3])[NH:4]O>>CC#C/N=[C:1](/[OH:2])[CH2:3]/C(OC)=[N:4]\O
broken N4–H5; formed C1–C3, O2–H5
Ea = 19 ± 1 kcal/mol, reaction energy -26 ± 1 kcal/mol

C=C(N[OH:3])OC.CC#C[N:1]=[C:2]=O>>C=C(N[O:3][C:2](=O)[NH:1]C#CC)OC
broken O3–H4; formed N1–H4, C2–O3
Ea = 34 ± 1 kcal/mol, reaction energy -20 ± 1 kcal/mol


CC1=[CH:2][S:3]C1O.N[NH:1]C(F)F>>C/C(C(O)[SH:3])=[CH:2]/[N:1](N)C(F)F
broken N1–H4, C2–S3; formed N1–C2, H4–S3
Ea = 57 ± 1 kcal/mol, reaction energy -17 ± 1 kcal/mol


CCC(/C([SiH3])=C\[CH3:1])=[S:2]>>CC/C(=C(\[SiH3])C=[CH2:1])[SH:2]
broken C1–H3; formed S2–H3
Ea = 27 ± 1 kcal/mol, reaction energy 4 ± 1 kcal/mol

CCC(/C([SiH3])=[CH:1]\C)=[S:2]>>CCC1=C([SiH3])[CH:1](C)[S:2]1
formed C1–S2
Ea = 30 ± 1 kcal/mol, reaction energy -3 ± 1 kcal/mol

C/C=C(/[SiH3:1])[C:2](CC)=[S:3]>>C/C=C1/[SiH2:1][C:2]1(CC)[SH:3]
broken Si1–H4; formed Si1–C2, S3–H4
Ea = 51 ± 2 kcal/mol, reaction energy 19 ± 1 kcal/mol

C/C=C(/[SiH3])C(=[S:1])[CH2:2]C>>C/C=C([SiH3])\C([SH:1])=[CH:2]/C
broken C2–H3; formed S1–H3
Ea = 57 ± 1 kcal/mol, reaction energy 1 ± 1 kcal/mol

C/[CH:1]=[C:2](/[SiH3])C(=[S:3])[CH2:4]C>>C[CH2:1][C:2]1([SiH3])/C(=[CH:4]/C)[S:3]1
broken C4–H5; formed C1–H5, C2–S3
Ea = 60 ± 1 kcal/mol, reaction energy 5 ± 1 kcal/mol

C/[CH:1]=C(/[SiH3])[C:2](=S)[CH2:3][CH3:4]>>C[CH2:1]C([SiH3])=[C:2]=S.[CH2:3]=[CH2:4]
broken C2–C3, C4–H5; formed C1–H5
Ea = 62 ± 1 kcal/mol, reaction energy 26 ± 1 kcal/mol


C#CC1=N[CH:1](C)[CH2:2]1>>C#CC(/N=[CH:1]/C)=[CH2:2]
broken C1–C2
Ea = 33 ± 1 kcal/mol, reaction energy -6 ± 1 kcal/mol

C#C[C:1]1=[N:2][CH:3](C)[CH2:4]1>>C#C[C:1]#[N:2].C[CH:3]=[CH2:4]
broken C1–C4, N2–C3
Ea = 56 ± 2 kcal/mol, reaction energy 3 ± 1 kcal/mol

C[CH:2]1CC(C#[CH:1])=N1>>C[C:2]1=NC(=C=[CH2:1])C1
broken C2–H3; formed C1–H3
Ea = 82 ± 1 kcal/mol, reaction energy -1 ± 1 kcal/mol

C(C1=[N:2]C([CH3:3])C1)#[CH:1]>>C(=C1CC2[N:2]1[CH2:3]2)=[CH2:1]
broken C3–H4; formed C1–H4, N2–C3
Ea = 92 ± 1 kcal/mol, reaction energy 21 ± 1 kcal/mol


C[S:1][C@@H:2]([C@@H]1CCS1)[NH2:3]>>C1CC([CH:2]=[NH:3])S1.C[SH:1]
broken S1–C2, N3–H4; formed S1–H4
Ea = 49 ± 1 kcal/mol, reaction energy 20 ± 1 kcal/mol

CS[C@@H:1](N)[C@H:2]1CC[S:3]1>>CS/[C:1](N)=[CH:2]\CC[SH:3]
broken C1–H4, C2–S3; formed S3–H4
Ea = 55 ± 2 kcal/mol, reaction energy -1 ± 1 kcal/mol

CS[C@@H](N)[C@H:1]1[CH2:2][CH2:3][S:4]1>>CSC(N)[CH:1]=[CH2:2].[CH2:3]=[S:4]
broken C1–S4, C2–C3
Ea = 58 ± 2 kcal/mol, reaction energy 32 ± 1 kcal/mol

CS[C@@H](N)[C@H:1]1[CH2:2][CH2:3][S:4]1>>CSC(N)[CH:1]=[S:4].[CH2:2]=[CH2:3]
broken C1–C2, C3–S4
Ea = 70 ± 2 kcal/mol, reaction energy 29 ± 1 kcal/mol